Addition, calculated (electronic energies, gas phase; relative to separate molecules; closed-shell steps only; machine-learned potential, ±0.7 kcal/mol)

(barrier, reaction energy; kcal/mol)
- C=CO.CCN=C=N → CCNC(=N)CC=O: 19.5, -31.4
- C=P.N=C=NCN → CPN=C=NCN: 34.0, -33.6
- CN=C=N.c1cc[nH]c1 → CN(C#N)C1CC=CN1: 34.2, -0.8
- Br.C=C(C)C1=CC(=O)NC1=O → C/C(CBr)=C1\CC(=O)NC1=O: 36.2, -19.8
- C=C=C(Cl)N=C.CC/C(S)=C\N → C=C([SH+]/C(=C/[NH-])CC)/C(Cl)=N/C: 37.0, 1.2
- N=C=NCc1ccco1.NO → N=C=NCC1(ON)C=CCO1: 54.4, -4.3